Calculated reaction path (electronic energies, gas phase; machine-learned potential, ±0.7 kcal/mol)

CC(=O)/N=C/c1cccs1 → C=C([O-])/[NH+]=C/c1cccs1 ([1,3] hydrogen shift)

17
reactant, positions in Å
C -2.67 -2.19 -1.26
C -2.35 -0.96 -0.46
O -3.18 -0.18 -0.06
N -0.96 -0.84 -0.15
C -0.53 0.36 -0.04
C 0.82 0.66 0.34
C 1.37 1.91 0.50
C 2.73 1.86 0.90
C 3.18 0.57 1.02
S 1.97 -0.58 0.66
H -3.72 -2.19 -1.53
H -2.04 -2.23 -2.15
H -2.43 -3.07 -0.66
H -1.19 1.21 -0.21
H 0.81 2.82 0.35
H 3.34 2.73 1.09
H 4.17 0.25 1.31

17
transition state, 62.0 kcal/mol above the reactant
C -2.58 -2.13 -1.09
C -2.65 -0.87 -0.40
O -3.44 0.04 -0.31
N -1.25 -0.77 0.02
C -0.71 0.40 0.18
C 0.69 0.61 0.34
C 1.32 1.83 0.47
C 2.72 1.71 0.62
C 3.13 0.40 0.59
S 1.82 -0.69 0.40
H -3.29 -2.36 -1.87
H -1.13 -1.66 -0.84
H -2.26 -2.97 -0.48
H -1.38 1.26 0.16
H 0.79 2.77 0.46
H 3.40 2.54 0.73
H 4.13 0.02 0.68

17
product, 31.0 kcal/mol relative to the reactant
C -2.97 -2.16 -0.96
C -2.62 -0.87 -0.66
O -3.21 0.21 -0.58
N -1.16 -0.80 -0.36
C -0.63 0.35 -0.07
C 0.75 0.57 0.24
C 1.31 1.80 0.50
C 2.70 1.72 0.77
C 3.16 0.44 0.72
S 1.93 -0.68 0.34
H -3.99 -2.40 -1.20
H -0.61 -1.64 -0.40
H -2.24 -2.95 -0.96
H -1.34 1.16 -0.08
H 0.74 2.72 0.48
H 3.32 2.57 0.99
H 4.17 0.09 0.89

Bond lengths, start to saddle to product (Å; atoms in order): C1–H12 1.09, 1.55, 2.48; N4–H12 2.65, 1.25, 1.01